Calculated reaction energies (gas phase, electronic energies; reactants and products apart; from a machine-learned potential)

**CC(C)CC=N.CS**

| product | reaction energy (kcal/mol) | kind |
|---|---|---|
| CSC(N)CC(C)C | -19.3 ± 0.6 | addition |

**C=CCC(C)=N.CS**

| product | reaction energy (kcal/mol) | kind |
|---|---|---|
| C=CCC(C)(N)SC | -16.6 ± 0.6 | addition |
| CSC(C)CC(C)=N | -23.9 ± 0.6 | addition |
| CSCCCC(C)=N | -23.7 ± 0.6 | addition |

**CO.N=CCBr**

| product | reaction energy (kcal/mol) | kind |
|---|---|---|
| COC(N)CBr | -18.0 ± 0.4 | addition |
| C=O.N=CCBr.[H][H] | +29.2 ± 0.4 | loss of hydrogen |

**C#CCCC=N.CO**

| product | reaction energy (kcal/mol) | kind |
|---|---|---|
| C#CCCC(N)OC | -17.1 ± 0.6 | addition |
| C=C(CCC=N)OC | -34.4 ± 0.6 | addition |

**CO.N=CCO**

| product | reaction energy (kcal/mol) | kind |
|---|---|---|
| COC(N)CO | -17.2 ± 0.4 | addition |
| COCC=N.O | -1.4 ± 0.4 |  |

**CO.N=CCCO**

| product | reaction energy (kcal/mol) | kind |
|---|---|---|
| COC(N)CCO | -16.5 ± 0.5 | addition |
| COCCC=N.O | -1.9 ± 0.5 |  |
| CONCCCO | +23.8 ± 0.5 | addition |
| NC(CO)CCO | -18.7 ± 0.5 | addition |

**CC=N.CN=[N+]=[N-]**

| product | reaction energy (kcal/mol) | kind |
|---|---|---|
| CC1NN=NN1C | -13.3 ± 0.5 | [3+2] cycloaddition |
| CC1N=NN(C)N1 | -7.0 ± 0.5 | [3+2] cycloaddition |
| C/N=N/N1NC1C | +21.9 ± 0.5 | [2+1] cycloaddition |
| C=CN/[N+]([NH-])=N/C | +26.6 ± 0.5 | addition |

**CC(=N)OC(F)(F)F.CN=[N+]=[N-]**

| product | reaction energy (kcal/mol) | kind |
|---|---|---|
| CN1N=NNC1(C)OC(F)(F)F | -13.4 ± 0.9 | [3+2] cycloaddition |
| C=N[N+](=[N-])NC(C)OC(F)(F)F | +34.5 ± 0.8 | addition |